Computed barriers for different R in [R]CN=C=N with silane (addition) (gas phase, no zero-point energy; relative to separate molecules; lowest routes found; machine-learned potential, ±0.6 kcal/mol)

R = methoxymethyl: COCCN=C=N.[SiH4] → COCC/N=C/N[SiH3]

| R | barrier relative to R = H (kcal/mol) | reaction energy (kcal/mol) |
|---|---|---|
| silyl | 0 | -43 |
| ethyl | 0 | -42 |
| 4-pyridyl | 2 | -43 |
| methoxymethyl | 2 | -42 |
| chloro | 1 | -43 |
| allyl | 1 | -42 |
| phenyl | 2 | -42 |
| cyano | 2 | -42 |
| carbamoyl | 3 | -44 |
| trifluoromethoxy | 1 | -45 |
| acetamido | 3 | -41 |
| H | 0 | -42 |
| amino | 4 | -41 |
| dimethylphosphino | 1 | -43 |
| mercapto | 1 | -42 |
| methoxycarbonyl | 2 | -41 |
(R = H: 33 kcal/mol)